Computed reactions and barriers (gas phase, electronic energies; products apart; ±0.6 kcal/mol)

CO[C:1](C)([OH:2])[S:3](C)(=O)=[O:4]>>CO[C:1](C)=[O:2].C[S:3](=O)[OH:4]
broken C1-S3, O2-H5; formed O4-H5
barrier 18.6 kcal/mol, ΔE 0.6 kcal/mol

CS(=O)(=O)[C:1](C)([OH:2])[O:3]C>>CS(=O)(=O)[C:1](C)=[O:2].C[OH:3]
broken C1-O3, O2-H4; formed O3-H4
barrier 46.1 kcal/mol, ΔE 14.7 kcal/mol

COC(C)(O)S(=O)([CH3:1])=[O:2]>>COC(C)(O)S(=O)(=[CH2:1])[OH:2]
broken C1-H3; formed O2-H3
barrier 64.5 kcal/mol, ΔE 47.8 kcal/mol

CC(O)(O[CH3:1])[S:2](C)(=O)=[O:3]>>CC1(O)O[CH2:1][S:2]1(C)(=O)[OH:3]
broken C1-H4; formed C1-S2, O3-H4
barrier 74.5 kcal/mol, ΔE 51.9 kcal/mol

CS(=O)([C:1](C)(O)[O:2][CH3:3])=[O:4]>>CS(=O)(=[C:1](C)O)[OH:4].[O:2]=[CH2:3]
broken C1-O2, C3-H5; formed O4-H5
barrier 95.6 kcal/mol, ΔE 73.0 kcal/mol

C=C(C)C[C:1](CCl)([OH:2])[O:3]C>>C=C(C)C[C:1](CCl)=[O:2].C[OH:3]
broken C1-O3, O2-H4; formed O3-H4
barrier 48.8 kcal/mol, ΔE 14.7 kcal/mol

C=C(C)C[C:1](OC)([OH:2])[CH2:3]Cl>>C=C(C)C/[C:1](OC)=[CH:3]\Cl.[OH2:2]
broken C1-O2, C3-H4; formed O2-H4
barrier 70.8 kcal/mol, ΔE 20.2 kcal/mol

C=C(C)C[C:1](OC)([OH:2])[CH2:3]Cl>>C=C(C)C[C:1](OC)=[O:2].Cl[CH3:3]
broken C1-C3, O2-H4; formed C3-H4
barrier 80.6 kcal/mol, ΔE -0.1 kcal/mol

C=C(C)[CH2:3][C:1](CCl)(OC)[OH:2]>>C=C(C)[CH3:3].CO[C:1](CCl)=[O:2]
broken C1-C3, O2-H4; formed C3-H4
barrier 81.3 kcal/mol, ΔE 2.5 kcal/mol

C[O:3][C:1](C#N)(Cc1ccc(C#N)cc1)[OH:2]>>C[OH:3].N#Cc1ccc(C[C:1](C#N)=[O:2])cc1
broken C1-O3, O2-H4; formed O3-H4
barrier 45.1 kcal/mol, ΔE 15.8 kcal/mol

COC(C#N)(C[c:2]1ccc(C#N)c[cH:3]1)[OH:1]>>CO[C@@]1(C#N)C[C@@H:2]2C=CC(C#N)=C[C@H:3]2[O:1]1
broken O1-H4; formed O1-C3, C2-H4
barrier 89.5 kcal/mol, ΔE 31.6 kcal/mol

CN(C)[C:1](C)([OH:2])[O:3]C>>CN(C)[C:1](C)=[O:2].C[OH:3]
broken C1-O3, O2-H4; formed O3-H4
barrier 31.7 kcal/mol, ΔE -2.7 kcal/mol

CO[C:1](C)([OH:2])[N:3](C)C>>CO[C:1](C)=[O:2].C[NH:3]C
broken C1-N3, O2-H4; formed N3-H4
barrier 34.2 kcal/mol, ΔE -2.2 kcal/mol

CO[C:1](N(C)C)([OH:2])[CH3:3]>>CO[C:1](N(C)C)=[O:2].[CH4:3]
broken C1-C3, O2-H4; formed C3-H4
barrier 65.5 kcal/mol, ΔE -14.1 kcal/mol